Calculated reactions, lowest barriers found (electronic energies, gas phase; relative to separate molecules; closed-shell steps only)

# C1CC1C1CC1.COC(=O)CS
  COC(=O)CSCC(C)C1CC1   reaction energy -30 ± 1 kcal/mol, activation energy 66 ± 1 kcal/mol
  CC[C@H](C1CC1)[C@H](S)C(=O)OC   reaction energy -33 ± 1 kcal/mol, activation energy 75 ± 2 kcal/mol
  CCC(COC(=O)CS)C1CC1   reaction energy -32 ± 1 kcal/mol, activation energy 120 ± 2 kcal/mol